Isomers by computed energy, kJ/mol (gas phase, no zero-point energy; best shapes found; ±3 kJ/mol)

C=N/C(=C/C)CCNC=S  0
CC=C=NCSC1CCN1  131
C/C=C1/[N-]CSC2CC[NH+]12  220

C[C@@]1(F)CC[C@@](C)(S)C1  0
C[C@@H]1CC[C@@](C)(F)[C@@H]1S  9
CC(=S)CCC(C)(C)F  49

C=C(CC)C(C)C(N)=O  0
CC[C@@H]1COC(=N)[C@H]1C  17
C=C(CC)C(C)C(=N)O  55
C/C=C1\CO[C@@H](N)[C@H]1C  78
C=C(CC)/C(C)=C(\N)O  93
C/C=C1\C[C@@](N)(O)[C@@H]1C  119
CC[C@@]12CO[C@]1(N)[C@@H]2C  197

C=C/C(CC)=C1C=N/1  0
C=C1C(C=N)=C1CC  2
C=C=C(CC)C1=CN1  140

CC(=O)C1(C)SS1  0
CSC(=S)C(C)=O  23
C=C(O)C1(C)SS1  48

CCOC(N)(N)C#CC(C)=O  0
C=C(O)C#CC(N)(N)OCC  43
C=C1O/C1=C/C(N)(N)OCC  107
CCOC1(N)NC1=C=C(C)O  121